Calculated relative energies of isomers, kcal/mol (gas phase, no zero-point energy; best shapes found; machine-learned potential)

| isomer | energy |
|---|---|
| C=NC(=C)C[SiH2]N[SiH3] | 0.0 |
| C=C(C[SiH2]N)/N=C/[SiH3] | 15.9 ± 0.6 |
| C/C(C[SiH]=N)=N\C[SiH3] | 32.8 ± 0.6 |
| C=C1C[SiH2]NN1C[SiH3] | 36.4 ± 0.6 |
| CC1=[N+](C[SiH3])[N-][SiH2]C1 | 42.2 ± 0.6 |
| C=C(C)N(C[SiH3])[NH+]=[SiH-] | 61.2 ± 0.6 |
| CC1=[N+](C[SiH2-])N[SiH2]C1 | 63.1 ± 0.6 |

| isomer | energy |
|---|---|
| C=CC/C(C#N)=C\C | 0.0 |
| C/C=C(/C#N)C1CC1 | 5.5 ± 0.6 |
| C=C[C@@]1(C#N)C[C@H]1C | 5.9 ± 0.6 |
| C[C@@H]1C[C@@H]2C[C@@]21C#N | 9.8 ± 0.6 |
| C=CCN=C=C=CC | 45.4 ± 0.6 |

| isomer | energy |
|---|---|
| OC=[SH+] | 0.0 |
| O=C[SH2+] | 19.6 ± 0.2 |
| [OH2+]C=S | 26.2 ± 0.2 |
| O[C][SH2+] | 58.0 ± 0.2 |

| isomer | energy |
|---|---|
| C=C/C(F)=C/C[SiH3] | 0.0 |
| C=C/C([SiH3])=C/CF | 6.7 ± 0.5 |
| FC/C=C\C1C[SiH2]1 | 16.7 ± 0.5 |
| FCC=C=CC[SiH3] | 18.4 ± 0.5 |